Isomers by computed energy, kcal/mol (gas phase, no zero-point energy; best shapes found)

isomer,energy
CC/C=C/C=C=O,0.0
CC/C=C\C=C=O,0.3 ± 0.3
CCC1C=C[C]O1,36.2 ± 0.3

---

isomer,energy
C[C@H]1CCN[C@H]1[C@H](C)N,0.0
C=N[C@H](C(C)C)[C@H](C)N,11.5 ± 0.6
C[C@H]1[CH-]C[NH2+][C@H]1[C@H](C)N,68.2 ± 0.6

---

isomer,energy
OC1=CSNCC1,0.0
NCCC(=O)C=S,0.3 ± 0.5
OC1(C=S)CCN1,11.6 ± 0.5
NCCC(O)=C=S,13.6 ± 0.5

---

isomer,energy
FCc1ccncc1,0.0
FC=C1C=CNC=C1,19.1 ± 0.6
[C-]#[N+]/C=C\C(=C)CF,50.0 ± 0.6

---

isomer,energy
CC1=C([SiH3])CC(C=S)CO1,0.0
C[C@H]1OC[C@@]2(C=S)C[C@@]12[SiH3],7.4 ± 0.7
C[C@H]1OC[C@H]2C[C@]1([SiH3])C2=S,9.3 ± 0.7

---

isomer,energy
NCC(=O)NCO,0.0
NC/C(O)=N\CO,18.4 ± 0.5
C=NC(O)(O)CN,19.0 ± 0.5